Calculated barriers (electronic energies, gas phase; relative to separate molecules; from a machine-learned potential)

reaction, barrier (kJ/mol)
C=C(CC)N=O.CC1ON[SiH2]1>>CC/C1=N/O[SiH2]C(C)ONC1  32 ± 3
C=C(CC)N=O.CC1ON[SiH2]1>>CC/C(C)=N/O[Si@H]1NO[C@@H]1C  58 ± 3
C=C(CC)N=O.CC1ON[SiH2]1>>CC/C(C)=N\O[Si@H]1NO[C@@H]1C  96 ± 4
C=C(CC)N=O.CC1ON[SiH2]1>>CC/C(C)=N/OCC1ON[SiH2]1  204 ± 9
Nc1ccccc1.OC1=CCC1>>N[C@]1([C@H]2CCC2=O)C=CC=CC1  154 ± 4
Nc1ccccc1.OC1=CCC1>>N[C@]1([C@@H]2CCC2=O)C=CC=CC1  157 ± 4
Nc1ccccc1.OC1=CCC1>>NC1=CC=C[C@H]([C@H]2CCC2=O)C1  160 ± 4
Nc1ccccc1.OC1=CCC1>>NC1=CC(OC2=CCC2)CC=C1  222 ± 4
Nc1ccccc1.OC1=CCC1>>NC1=C[C@H]([C@@]2(O)C=CC2)CC=C1  239 ± 4
Sc1cccnc1-c1ccco1>>S=C1C=CC=N/C1=C1/CC=CO1  137 ± 4
Sc1cccnc1-c1ccco1>>[S-]c1cccnc1C1=CCC=[O+]1  266 ± 4
Sc1cccnc1-c1ccco1>>S=C1CC=CN=C1c1ccco1  284 ± 4
Sc1cccnc1-c1ccco1>>C1=C[C@H]2S[C@@H]3C=COC3=C2N=C1  284 ± 9
C1=C(c2ccccc2)CC1.C1=CCC=C1>>C1=C[C@@H]2C[C@H]1[C@]1(c3ccccc3)CC[C@H]21  71 ± 3